Calculated reactions (electronic energies, gas phase; relative to separate molecules; closed-shell steps only; machine-learned potential)

Reactions of CCC(Br)C(=S)CF

| product | barrier (kcal/mol) |
|---|---|
| CC/C=C(/CF)SBr | 45 ± 2 |
| CC/C(Br)=C(\S)CF | 53 ± 1 |
| CCC(Br)/C(S)=C\F | 57 ± 1 |
| CC/C(Br)=C1\CS1.F | 72 ± 1 |

* * *

Reactions of CC[C@H](O)[C@@H](C)O

| product | barrier (kcal/mol) |
|---|---|
| C/C=C/C(C)O.O | 69 ± 1 |
| C=CC(O)CC.O | 69 ± 1 |
| CC/C=C(/C)O.O | 75 ± 1 |
| CC.CC(O)C=O | 88 ± 1 |
| CCC=O.CCO | 100 ± 1 |
| CC=O.CCCO | 101 ± 1 |

* * *

Reactions of CN1C=C1SN.NC(S)CCBr

| product | barrier (kcal/mol) |
|---|---|
| C[NH+]1[CH-]C1(NC(S)CCBr)SN | 37 ± 1 |

* * *

Reactions of O[C@@H](CCl)[C@H](O)F

| product | barrier (kcal/mol) |
|---|---|
| F.O=CC(O)CCl | 48 ± 1 |

* * *

Reactions of CO[C@H](O)[C@@H](C)O

| product | barrier (kcal/mol) |
|---|---|
| CC(O)C=O.CO | 53 ± 1 |
| C.COC(O)C=O | 97 ± 1 |

* * *

Reactions of O=C([O-])CC(=O)CF

| product | barrier (kcal/mol) |
|---|---|
| C=C([O-])CF.O=C=O | 18 ± 1 |
| O=C(O)C/C([O-])=C/F | 20 ± 1 |
| O=C(O)C/C([O-])=C\F | 22 ± 1 |
| F.O=C1C=C([O-])OC1 | 29 ± 1 |
| C=C([O-])OC(=O)CF | 36 ± 1 |

* * *

Reactions of COCC[C@H](O)[C@H](O)OC

| product | barrier (kcal/mol) |
|---|---|
| CO.COCCC(O)C=O | 51 ± 1 |
| COC/C=C/C(O)OC.O | 72 ± 1 |
| CO.COCC/C(O)=C\O | 82 ± 1 |
| COC=O.COCCCO | 88 ± 1 |

* * *

Reactions of N#CC(=N)CC(O)=C=S

| product | barrier (kcal/mol) |
|---|---|
| N#CC(=[NH2+])CC([O-])=C=S | 22 ± 1 |
| N#CC(=N)CC(=O)C=S | 55 ± 2 |
| N=C1CC(=C=S)OC1=N | 67 ± 1 |
| N#CC(=N)C=C=C=S.O | 70 ± 1 |